Reactions found by calculation (electronic energies, gas phase; reactants and products apart; ±0.6 kcal/mol)

Br[CH2:1]C1CC1.C[N+](=[CH2:2])[O-:3] → CN([CH2:2][CH:1](Br)C1CC1)[OH:3] (addition): broken C1-H4; formed C1-C2, H4-O3; Ea = 41.9 kcal/mol, energy change -21.1 kcal/mol

BrC[CH:1]1CC1.C[N+](=[CH2:2])[O-:3] → CN([CH2:2][C:1]1(CBr)CC1)[OH:3] (addition): broken C1-H4; formed C1-C2, H4-O3; Ea = 43.8 kcal/mol, energy change -23.7 kcal/mol

BrC[CH:1]1C[CH2:2]1.C[N+](=[CH2:3])[O-:4] → CN1[CH2:3][CH2:2]C[CH:1](CBr)[O:4]1 (two become one): broken C1-C2; formed C1-O4, C2-C3; Ea = 53.3 kcal/mol, energy change -42.5 kcal/mol

C[N+](=[CH2:3])[O-:4].ClC[CH2:1][Br:2] → CN([CH2:3][Br:2])[O:4][CH2:1]CCl (two become one): broken C1-Br2; formed C1-O4, Br2-C3; Ea = 33.6 kcal/mol, energy change -10.5 kcal/mol

BrC[CH2:1][Cl:2].C[N+](=[CH2:3])[O-:4] → CN([CH2:3][Cl:2])[O:4][CH2:1]CBr (two become one): broken C1-Cl2; formed C1-O4, Cl2-C3; Ea = 38.6 kcal/mol, energy change -14.0 kcal/mol

C[N+](=[CH2:4])[O-:5].Cl[CH2:3][CH2:1][Br:2] → CN([CH2:4][Br:2])[OH:5].Cl[CH:3]=[CH2:1] (exchange): broken C1-Br2, C3-H6; formed Br2-C4, H6-O5; Ea = 50.6 kcal/mol, energy change 3.0 kcal/mol

BrC[C:1]#[CH:2].C[N+](=[CH2:3])[O-:4] → CN1[CH2:3][C:1](CBr)=[CH:2][O:4]1 ([3+2] cycloaddition): formed C1-C3, C2-O4; Ea = 13.4 kcal/mol, energy change -48.9 kcal/mol

C([CH2:1][Br:2])#[CH:3].C[N+](=[CH2:4])[O-:5] → CN([CH2:4][Br:2])[O:5][CH:3]=C=[CH2:1] (two become one): broken C1-Br2; formed Br2-C4, C3-O5; Ea = 21.6 kcal/mol, energy change -12.5 kcal/mol

CO[CH2:1][Br:2].C[N+](=[CH2:3])[O-:4] → CO[CH2:1][O:4]N(C)[CH2:3][Br:2] (two become one): broken C1-Br2; formed C1-O4, Br2-C3; Ea = 23.4 kcal/mol, energy change -13.3 kcal/mol

BrCO[CH3:1].C[N+](=[CH2:2])[O-:3] → CN([CH2:2][CH2:1]OCBr)[OH:3] (addition): broken C1-H4; formed C1-C2, H4-O3; Ea = 49.0 kcal/mol, energy change -21.4 kcal/mol

BrC[O:1][CH3:2].C[N+](=[CH2:3])[O-:4] → CN([CH2:3][O:1]CBr)[O:4][CH3:2] (two become one): broken O1-C2; formed O1-C3, C2-O4; Ea = 71.5 kcal/mol, energy change -14.0 kcal/mol

C=[N+:2](C)[O-:3].C[O:1]CBr → C=[N:2]C.C[O+:1](CBr)[O-:3] (substitution at oxygen): broken N2-O3; formed O1-O3; Ea = 73.7 kcal/mol, energy change 70.0 kcal/mol